Loss of propene: 6 computed examples (gas phase, electronic energies; products apart; closed-shell steps only; from a machine-learned potential)

reaction energy, barrier in kcal/mol
C=CCCC(C)N>>C=C(C)N.C=CC  16.1 ± 0.5  55.8 ± 2.1
C=CCC[SiH2]B(O)O>>C=CC.C=[SiH]B(O)O  38.4 ± 0.6  60.4 ± 0.6
CC(=S)C(C)(C)OC(C)C>>C=CC.CC(=S)C(C)(C)O  14.0 ± 0.7  66.8 ± 0.7
CC(C)OC=C=NO>>C=CC.O=C/C=N/O  -7.8 ± 0.6  44.5 ± 0.6
CCCCC(=O)C#N>>C=C(O)C#N.C=CC  31.5 ± 0.6  58.5 ± 0.6
C=NC(C)(C)OC(C)C>>C=CC.C=NC(C)(C)O  15.3 ± 0.6  66.1 ± 0.6